Calculated reactions, lowest barriers found (gas phase, no zero-point energy; reactants and products apart; closed-shell steps only; ±0.6 kcal/mol)

Start: CONCN(C)S

| product | barrier (kcal/mol) | reaction energy (kcal/mol) |
|---|---|---|
| CN(S)C=N.CO | 57.1 | -28.9 |

Start: CSN=C=C(C)OC=O

| product | barrier (kcal/mol) | reaction energy (kcal/mol) |
|---|---|---|
| C=S.CC(C#N)OC=O | 25.9 | -9.7 |
| C=C=C=NSC.O=CO | 59.8 | 21.6 |
| CC#CNSC.O=C=O | 61.8 | -10.9 |

Start: CC(=N)C(C)=C=NO

| product | barrier (kcal/mol) | reaction energy (kcal/mol) |
|---|---|---|
| C/C(N)=C(\C)C#[N+][O-] | 53.2 | -6.8 |
| CC(=N)/C(C)=C\N=O | 63.8 | 1.5 |
| C=C(N)C(C)=C=NO | 68.5 | 4.9 |
| C=C=N.CC#CNO | 79.9 | 54.2 |
| CC#N.CC=C=NO | 95.3 | 10.7 |
| C.CC(=C=NO)C#N | 106.8 | 10.8 |

Start: C=CC(N)(N)N.ClN1CC=CO1

| product | barrier (kcal/mol) | reaction energy (kcal/mol) |
|---|---|---|
| NC(N)(N)CCC1C=CN(Cl)O1 | 35.1 | -27.8 |
| NC(N)(N)CCC1=CON(Cl)C1 | 90.1 | -26.8 |